Substituent effects on [R]c1cccc(S(=O)(=O)OC)c1 (loss of formaldehyde), calculated (electronic energies, gas phase; products apart; closed-shell steps only; lowest routes found; from a machine-learned potential, ±4 kJ/mol)

R = carboxymethyl: COS(=O)(=O)c1cccc(CC(=O)O)c1 → C=O.O=C(O)CC1=CC(=S(=O)=O)CC=C1

barrier, reaction energy (kJ/mol)
carbamoyl: 296, 274
chloromethyl: 299, 274
difluoromethyl: 301, 277
carboxymethyl: 303, 278
dimethylphosphino: 304, 274
cyclopropyl: 306, 280
hydroxymethyl: 308, 280